Calculated reactions, lowest barriers found (gas phase, no zero-point energy; reactants and products apart; closed-shell steps only; machine-learned potential)

**C/C(O)=N\N.C=C([SiH3])SN**
* CC(=O)N(N)C(C)([SiH3])SN, barrier 104 ± 3 kJ/mol, energy change -102 ± 3 kJ/mol  (addition)

**C/N=C(\CC=O)c1ccc(F)cc1**
* C=NC(=C)c1ccc(F)cc1.C=O, barrier 250 ± 4 kJ/mol, energy change 127 ± 4 kJ/mol  (loss of formaldehyde)
* C=NC1(c2ccc(F)cc2)CCO1, barrier 281 ± 9 kJ/mol, energy change 66 ± 4 kJ/mol
* C/N=C1\C=CO[C@@H]2C=C(F)C=C[C@@H]12, barrier 328 ± 4 kJ/mol, energy change 103 ± 4 kJ/mol

**N=C(N)CF.S=C1CCCP1**
* NC(CF)NSC1=PCCC1, barrier 117 ± 3 kJ/mol, energy change -7 ± 3 kJ/mol  (addition)
* N/C(=C\F)NSC1CCCP1, barrier 153 ± 3 kJ/mol, energy change 9 ± 3 kJ/mol  (addition)
* N=C(CF)NSC1CCCP1, barrier 238 ± 3 kJ/mol, energy change -38 ± 3 kJ/mol  (addition)

**C/C=C\C(N=O)OC=S**
* C/C=C\C1=NOC(S)O1, barrier 130 ± 3 kJ/mol, energy change -115 ± 3 kJ/mol
* C/C=C\C=N\OSC=O, barrier 146 ± 9 kJ/mol, energy change -46 ± 3 kJ/mol  ([3,3] sigmatropic shift)
* CC(/C=C\N=O)SC=O, barrier 164 ± 3 kJ/mol, energy change -55 ± 3 kJ/mol  ([3,3] sigmatropic shift)
* C=C[C@@H]1SCO[C@H]1N=O, barrier 174 ± 3 kJ/mol, energy change -15 ± 3 kJ/mol
* CC/C=C/N=O.O=C=S, barrier 180 ± 9 kJ/mol, energy change -112 ± 3 kJ/mol
* C=C[C@@H]1SCO[C@@H]1N=O, barrier 184 ± 3 kJ/mol, energy change -11 ± 3 kJ/mol